Loss of ethane, calculated (gas phase, no zero-point energy; products apart; closed-shell steps only; machine-learned potential)

(barrier, reaction energy; kcal/mol)
C=C(P)NCCC → C=NC(=C)P.CC: 106.7 ± 0.5, 23.3 ± 0.5
CCC(O)(C=O)C(C)C → CC.CC(C)C(=O)C=O: 96.3 ± 0.4, 15.0 ± 0.4
CCC(O)(C=O)C(C)C → CC.CC(C)C(O)=C=O: 74.7 ± 0.4, 34.5 ± 0.4
CCC/C(C(C)=O)=C(\S)OC → C=C(C(C)=O)C(=S)OC.CC: 55.7 ± 0.8, 9.4 ± 0.8
CC[C@@H](O)C[C@H](C)Cl → CC.CC(Cl)CC=O: 95.0 ± 0.6, 14.5 ± 0.6
C/C=C/C(CC)OCC → C/C=C/C(=O)CC.CC: 91.3 ± 2.0, -2.3 ± 0.4
CC[C@@H](O)[C@H](O)C=S → CC.O=CC(O)C=S: 88.1 ± 0.6, 16.3 ± 0.6
CC[C@@](C)(CCl)[C@@H](C)C[SiH2]N → C=C(CCl)C(C)C[SiH2]N.CC: 115.0 ± 0.8, 20.7 ± 0.8
CCC(C)(N)C(C)(C)N → CC.CC(=N)C(C)(C)N: 96.7 ± 0.6, 11.9 ± 0.6
CC[C@@](C)(C=O)[C@](C)([SiH3])ON → CC.CC(=C=O)C(C)([SiH3])ON: 82.9 ± 0.8, 20.2 ± 0.8
CC[C@@H](O)O[C@H](C)[SiH2]C → CC.C[SiH2]C(C)OC=O: 84.0 ± 0.6, 0.8 ± 0.6
CC[Si](C)(S)Br → CC.C[Si](=S)Br: 53.9 ± 0.4, 24.9 ± 0.4